Calculated reaction path (electronic energies, gas phase; ±0.03 eV)

C=Cc1ccc(S(C)(=O)=O)o1 → CS(=O)(=O)C12C=CC(=CC1)O2 (ring closure (ring of 5))

Reactant (Å):
C -0.889 2.011 -0.238
C -0.617 1.638 1.112
C -0.098 0.388 1.040
O -0.026 -0.049 -0.245
C -0.513 0.962 -1.025
S 0.462 -0.691 2.314
C 1.012 -2.095 1.406
O -0.669 -1.068 3.104
O 1.589 -0.076 2.945
C -0.545 0.767 -2.454
C -0.121 -0.333 -3.085
H -1.307 2.939 -0.586
H -0.779 2.208 2.009
H 0.178 -2.521 0.859
H 1.821 -1.802 0.743
H 1.368 -2.787 2.165
H -0.944 1.601 -3.015
H 0.281 -1.174 -2.540
H -0.172 -0.404 -4.161

Transition state (Å), 3.56 eV above it:
C -1.587 1.916 -0.140
C -0.565 1.592 0.697
C -0.219 0.206 0.391
O -1.380 -0.363 -0.125
C -1.725 0.707 -0.963
S 0.620 -0.716 1.653
C 1.164 -2.175 0.826
O -0.320 -1.107 2.656
O 1.765 0.077 1.990
C -0.815 0.701 -2.018
C 0.378 0.019 -1.589
H -2.004 2.888 -0.343
H -0.013 2.229 1.366
H 0.305 -2.671 0.385
H 1.911 -1.912 0.084
H 1.600 -2.798 1.605
H -0.777 1.546 -2.689
H 0.380 -1.053 -1.469
H 1.310 0.426 -1.968

Product (Å), at +3.01 eV:
C -1.676 1.825 -0.143
C -0.631 1.547 0.654
C -0.084 0.193 0.167
O -1.271 -0.447 -0.274
C -1.629 0.658 -1.112
S 0.765 -0.728 1.442
C 0.761 -2.377 0.819
O -0.029 -0.702 2.632
O 2.107 -0.221 1.453
C -0.585 0.803 -2.000
C 0.628 0.291 -1.245
H -2.304 2.698 -0.172
H -0.235 2.113 1.481
H -0.266 -2.667 0.616
H 1.379 -2.436 -0.072
H 1.184 -2.985 1.615
H -0.531 1.628 -2.695
H 1.010 -0.689 -1.523
H 1.437 1.018 -1.297

Changing bonds at start, saddle and product (Å; atoms numbered as listed): C3–C11 4.19, 2.08, 1.58